Lowest calculated barriers found (gas phase, no zero-point energy; products apart; closed-shell steps only)

product, barrier, reaction energy (eV)

**COCS/C(C)=N\C(C)NO**
C=C(NC(C)NO)SCOC	3.00 ± 0.03	0.24 ± 0.03  ([1,3] hydrogen shift)
**CSCCC(C)(S)Br**
Br.CSC/C=C(\C)S	1.63 ± 0.02	0.76 ± 0.03  (loss of hydrogen bromide)
Br.CSCCC(C)=S	1.65 ± 0.02	0.64 ± 0.03  (loss of hydrogen bromide)
CSCC[C-](C)[SH+]Br	1.67 ± 0.02	1.15 ± 0.03  ([1,2] shift of a group)
Br.C=C(S)CCSC	1.68 ± 0.02	0.85 ± 0.03  (loss of hydrogen bromide)
CSC/C=C(\C)Br.S	2.99 ± 0.03	0.82 ± 0.03  (loss of hydrogen sulfide)
C=C(Br)CCSC.S	3.09 ± 0.09	0.93 ± 0.02  (loss of hydrogen sulfide)
CC(=S)Br.CCSC	3.82 ± 0.09	0.82 ± 0.02
**CCC(=O)/C(CO)=N\C(C)[SiH3]**
C/C=N/C(CO)=C(/CC)O[SiH3]	1.04 ± 0.04	-0.59 ± 0.03  ([1,5] shift of a group)
C=O.CCC(O)=C=NC(C)[SiH3]	2.38 ± 0.03	2.01 ± 0.03  (loss of formaldehyde)
C/C=C(O)\C(CO)=N/C(C)[SiH3]	3.34 ± 0.03	0.39 ± 0.03  ([1,3] hydrogen shift)
C/C([SiH3])=N\C(=C=O)CO.CC	3.71 ± 0.04	1.29 ± 0.03  (loss of ethane)
**COCC1C/C1=C1/CO1**
C=C1[C@H](COC)[C@@]12CO2	1.92 ± 0.09	0.04 ± 0.02  ([1,3] shift of a group)
**CC1SS/C1=C\O**
C[C@H]1S[C@@H](O)C1=S	1.25 ± 0.09	-0.16 ± 0.02  ([1,3] shift of a group)
C[C@H]1S[C@H](O)C1=S	1.26 ± 0.09	-0.10 ± 0.02  ([1,3] shift of a group)
C/C=C(/C=[OH+])S[S-]	1.44 ± 0.09	1.02 ± 0.09  (ring opening)
CC=S.OC=C=S	2.61 ± 0.09	1.69 ± 0.02  (retro-[2+2] cycloaddition)
**C#CC1=C(C)N(C=C)CC1**
C#C[C@]12CCN(C=C)[C@H]1C2	3.53 ± 0.09	0.83 ± 0.03